Computed activation energies (electronic energies, gas phase; relative to separate molecules; closed-shell steps only; ±0.03 eV)

{
  "reactant": "COC(=O)OC[SiH3].c1ccncc1",
  "reactions_ev": [
    {
      "product": "COC(=O)OC[SiH2]C1C=CCN=C1",
      "barrier": 1.77,
      "type": "addition"
    },
    {
      "product": "COC(=O)OC[SiH2]N1C=CCC=C1",
      "barrier": 2.2,
      "type": "addition"
    }
  ]
}

* * *

{
  "reactant": "CNC(N)(N)NC",
  "reactions_ev": [
    {
      "product": "CNC(=N)NC.N",
      "barrier": 2.1,
      "type": "loss of ammonia"
    },
    {
      "product": "CN.CNC(=N)N",
      "barrier": 2.4,
      "type": "loss of methylamine"
    },
    {
      "product": "C/N=C(\\N)NC.N",
      "barrier": 2.64,
      "type": "loss of ammonia"
    }
  ]
}

* * *

{
  "reactant": "C=CC(OC=N)C(N)=O",
  "reactions_ev": [
    {
      "product": "NC(=O)/C=C/CNC=O",
      "barrier": 1.68,
      "type": "[3,3] sigmatropic shift"
    },
    {
      "product": "C=C[C@H]1O[C@@H](N)OC1=N",
      "barrier": 1.83
    },
    {
      "product": "C=CC(OC=N)C(=N)O",
      "barrier": 2.19,
      "type": "[1,3] hydrogen shift"
    },
    {
      "product": "C=C=CC(N)=O.NC=O",
      "barrier": 2.52
    },
    {
      "product": "C#N.C=CC(O)C(N)=O",
      "barrier": 2.82,
      "type": "loss of hydrogen cyanide"
    }
  ]
}

* * *

{
  "reactant": "C[C@H]1C[C@](O)(F)CNN1C=O",
  "reactions_ev": [
    {
      "product": "CC1CC(=O)CNN1C=O.F",
      "barrier": 1.96,
      "type": "loss of hydrogen fluoride"
    },
    {
      "product": "C=CCC(O)(F)CN/N=C/O",
      "barrier": 2.78
    },
    {
      "product": "CC1C=C(F)CNN1C=O.O",
      "barrier": 3.53,
      "type": "loss of water"
    },
    {
      "product": "CC1CC(F)=CNN1C=O.O",
      "barrier": 3.7,
      "type": "loss of water"
    },
    {
      "product": "C=CCC(O)(F)CNNC=O",
      "barrier": 3.72
    },
    {
      "product": "CC(C)N(C=O)NCC(=O)F",
      "barrier": 3.85
    },
    {
      "product": "C/C=C/C(O)(F)CNNC=O",
      "barrier": 4.14
    }
  ]
}

* * *

{
  "reactant": "CC([O-])(O)C(F)(F)F",
  "reactions_ev": [
    {
      "product": "CC(=O)O.F[C-](F)F",
      "barrier": 1.06,
      "type": "dissociation"
    },
    {
      "product": "C=C([O-])C(F)(F)F.O",
      "barrier": 1.32,
      "type": "loss of water"
    },
    {
      "product": "CC([O-])(F)C(O)(F)F",
      "barrier": 1.75
    },
    {
      "product": "C.O=C([O-])C(F)(F)F",
      "barrier": 2.03,
      "type": "loss of methane"
    },
    {
      "product": "[CH2-]C(O)(O)C(F)(F)F",
      "barrier": 2.1,
      "type": "[1,3] hydrogen shift"
    }
  ]
}

* * *

{
  "reactant": "COC(=O)OCN(C)C.NN",
  "reactions_ev": [
    {
      "product": "COC(O)(NN)OCN(C)C",
      "barrier": 2.02,
      "type": "addition"
    },
    {
      "product": "CN(C)COC(=O)O.CNN",
      "barrier": 2.81
    }
  ]
}